Calculated reaction energies (electronic energies, gas phase; relative to separate molecules; products apart, ions in contact; closed-shell steps only; machine-learned potential)

**CC1(C(=O)C=O)CCN1**
* C[C@]12NCC[C@@]1(C=O)O2, reaction energy -8.8 ± 0.6 kcal/mol
* CC1([C]O)CCN1.[C-]#[O+], reaction energy 45.1 ± 0.6 kcal/mol
* C[C@]12CCN1[C@@H](O)C2=O, reaction energy 12.5 ± 0.6 kcal/mol

**CC[Si](F)(CC)C(C)C**
* C=C.CC[SiH](F)C(C)C, reaction energy 34.6 ± 0.6 kcal/mol
* C=CC.CC[SiH](F)CC, reaction energy 31.3 ± 0.6 kcal/mol
* CC.CC[Si](F)=C(C)C, reaction energy 55.7 ± 0.6 kcal/mol
* CC.CC[Si@]1(F)C[C@H]1C, reaction energy 42.8 ± 0.6 kcal/mol

**COC(O)(Cl)Cl.S=NC1OCO1**
* COC(=O)Cl.S=[NH+]C1OCO1.[Cl-], reaction energy -11.5 ± 2.2 kcal/mol

**CO[C@H](C(C)C)[C@H]1CCNS1**
* CO[C@H](C(C)C)[C@H](S)CC=N, reaction energy 3.8 ± 0.8 kcal/mol
* CC(C)=CC1CCNS1.CO, reaction energy 13.4 ± 0.8 kcal/mol
* C=NS[C@H](C)[C@H](OC)C(C)C, reaction energy 11.9 ± 0.8 kcal/mol
* C1CNSC1.COC=C(C)C, reaction energy 20.8 ± 0.8 kcal/mol